Computed reactions and their energies (gas phase, electronic energies; products apart; machine-learned potential, ±2 kJ/mol)

reaction, reaction energy (kJ/mol)
CC1(C=O)OCSS1>>C=O.CC(C=O)=S=S  111
CC1(C=O)OCSS1>>CC(S)(C=O)OC=S  38
CC1(C=O)OCSS1>>C1OS1.CC(=S)C=O  229